Isomers by computed energy, kJ/mol (electronic energies, gas phase; best shapes found; from a machine-learned potential, ±2 kJ/mol)

C=C(CN)CC=O < C=CC(C=O)CN < NCC1=CCOC1
0, 5, 13